Calculated reactions (gas phase, electronic energies; relative to the pair in contact; from a machine-learned potential, ±0.9 kcal/mol)

CC(=O)[O-].FC(F)(F)OCN=C=S

| product | barrier (kcal/mol) | kind |
|---|---|---|
| CC(=O)O/C([S-])=N\COC(F)(F)F | 7 | addition |
| CC(=O)OCN=C=S.[O-]C(F)(F)F | 18 | substitution at carbon |
| CC(=O)OCOC(F)(F)F.N#C[S-] | 28 | substitution at carbon |
| C/C([S-])=N\COC(F)(F)F.O=C=O | 49 | substitution at carbon |
| CC(=O)O.F[C-](F)F.O=CN=C=S | 63 | loss of acetic acid |
| C=O.CC(=O)OC(F)(F)F.N#C[S-] | 81 | loss of formaldehyde |